Computed barriers and reaction energies (gas phase, no zero-point energy; reactants and products apart; closed-shell steps only)

CC/[CH:1]=N/C(O)=C\[CH2:2]O>>CC[CH2:1]/N=C(O)\C=[CH:2]/O
broken C2-H3; formed C1-H3
reaction energy -62 ± 3 kJ/mol   barrier 137 ± 3 kJ/mol

CC/[CH:1]=N/C(O)=C\[CH2:2][OH:3]>>CC[CH:1](/N=C(/O)C=[CH2:2])[OH:3]
broken C2-O3; formed C1-O3
reaction energy -44 ± 3 kJ/mol   barrier 145 ± 3 kJ/mol

CC/[CH:1]=[N:2]/C(O)=C\C[OH:3]>>CC[CH:1]1[NH:2]C(O)=CC[O:3]1
broken O3-H4; formed C1-O3, N2-H4
reaction energy -52 ± 3 kJ/mol   barrier 194 ± 3 kJ/mol

C[CH2:1]/C=[N:2]/C(O)=C\CO>>C/[CH:1]=C/[NH:2]/C(O)=C\CO
broken C1-H3; formed N2-H3
reaction energy 14 ± 3 kJ/mol   barrier 297 ± 3 kJ/mol

OC/[CH:3]=C(O)\N=[CH:2]\C[CH3:1]>>OC[CH2:3]/C(O)=N/[CH:2]1C[CH2:1]1
broken C1-H4; formed C1-C2, C3-H4
reaction energy -1 ± 3 kJ/mol   barrier 358 ± 3 kJ/mol

CN(C)[C:2](CC(=O)C([NH2:3])=[O:4])=[O:1]>>CN(C)[C:2]1([OH:1])CC(=O)C(=[NH:3])[O:4]1
broken N3-H5; formed O1-H5, C2-O4
reaction energy 107 ± 3 kJ/mol   barrier 197 ± 3 kJ/mol

CN(C)C(=[O:1])[CH2:2]C(=O)C(N)=O>>CN(C)/C([OH:1])=[CH:2]\C(=O)C(N)=O
broken C2-H3; formed O1-H3
reaction energy 54 ± 3 kJ/mol   barrier 199 ± 3 kJ/mol

CN(C)[C:2](CC(=O)C(=O)[NH2:3])=[O:1]>>CN(C)[C:2]1([OH:1])CC(=O)C(=O)[NH:3]1
broken N3-H4; formed O1-H4, C2-N3
reaction energy 72 ± 3 kJ/mol   barrier 200 ± 3 kJ/mol

CN(C)C(=O)CC(=O)C([NH2:1])=[O:2]>>CN(C)C(=O)CC(=O)C(=[NH:1])[OH:2]
broken N1-H3; formed O2-H3
reaction energy 59 ± 3 kJ/mol   barrier 211 ± 3 kJ/mol

CN(C)C(=O)C[C:1](C([NH2:3])=[O:4])=[O:2]>>CN(C)C(=O)C[C:1]1([OH:2])C(=[NH:3])[O:4]1
broken N3-H5; formed C1-O4, O2-H5
reaction energy 170 ± 3 kJ/mol   barrier 221 ± 3 kJ/mol

CN(C)C(=O)[CH2:1]C(C(N)=O)=[O:2]>>CN(C)C(=O)/[CH:1]=C(\C(N)=O)[OH:2]
broken C1-H3; formed O2-H3
reaction energy 2 ± 3 kJ/mol   barrier 290 ± 3 kJ/mol

Cl[C:4](C1C=C1)=[S:3].N/[CH:1]=N\[NH:2]CBr>>N[C@H:1](/N=[N:2]/CBr)[S:3][C@H:4](Cl)C1C=C1
broken N2-H5; formed C1-S3, H5-C4
reaction energy -8 ± 4 kJ/mol   barrier 119 ± 4 kJ/mol

BrCN/[N:2]=C\[NH2:1].Cl[C:4](C1C=C1)=[S:3]>>Cl[CH:4](C1C=C1)[S:3][N:2](C=[NH:1])NCBr
broken N1-H5; formed N2-S3, H5-C4
reaction energy -11 ± 4 kJ/mol   barrier 165 ± 4 kJ/mol

Cl[C:3](C1C=C1)=[S:2].N/C=N\[NH:1]CBr>>N/C=N\[N:1](CBr)[S:2][CH:3](Cl)C1C=C1
broken N1-H4; formed N1-S2, H4-C3
reaction energy -20 ± 4 kJ/mol   barrier 176 ± 9 kJ/mol

C[C:1](=O)[SiH:2](O)[CH2:3][Cl:4]>>C[C:1](=O)[CH2:3][SiH:2](O)[Cl:4]
broken C1-Si2, C3-Cl4; formed C1-C3, Si2-Cl4
reaction energy -195 ± 2 kJ/mol   barrier 221 ± 9 kJ/mol

CC(=[O:1])[SiH:2](O)CCl>>C/C([OH:1])=[Si:2](\O)CCl
broken Si2-H3; formed O1-H3
reaction energy 158 ± 2 kJ/mol   barrier 252 ± 2 kJ/mol

C[C:1](=[O:2])[SiH:3](O)[CH2:4]Cl>>C[C@:1]1([CH2:4]Cl)[O:2][Si@@H:3]1O
broken Si3-C4; formed C1-C4, O2-Si3
reaction energy -4 ± 2 kJ/mol   barrier 269 ± 2 kJ/mol

O[SiH](CCl)C([CH3:1])=[O:2]>>O[SiH](CCl)C(=[CH2:1])[OH:2]
broken C1-H3; formed O2-H3
reaction energy 28 ± 2 kJ/mol   barrier 283 ± 2 kJ/mol

C[C:1]1(C)[CH2:2][CH:3]1[O:4]C#[N:5]>>C[C:1](C)([CH:3]=[CH2:2])[N:5]=C=[O:4]
broken C1-C2, C3-O4; formed C1-N5
reaction energy -140 ± 2 kJ/mol   barrier 164 ± 2 kJ/mol

C[C:1]1(C)[CH2:2][CH:3]1[O:4]C#[N:5]>>C[C:1](C)=[CH:3][CH2:2][N:5]=C=[O:4]
broken C1-C2, C3-O4; formed C2-N5
reaction energy -135 ± 2 kJ/mol   barrier 168 ± 2 kJ/mol

CC1(C)[CH2:1][CH:2]1[O:3]C#[N:4]>>C(=[O:3])=[NH:4].CC1(C)[CH:1]=[CH:2]1
broken C1-H5, C2-O3; formed N4-H5
reaction energy 74 ± 2 kJ/mol   barrier 205 ± 2 kJ/mol

C[C:1]1([CH3:2])C(OC#N)[CH2:3]1>>C[C:1](C(OC#N)[CH3:3])=[CH2:2]
broken C1-C3, C2-H4; formed C3-H4
reaction energy -42 ± 2 kJ/mol   barrier 292 ± 2 kJ/mol

CC1(C)[CH2:1][CH:2]1[O:3]C#N>>CC1(C)[CH:1]=[CH:2]1.N#C[OH:3]
broken C1-H4, C2-O3; formed O3-H4
reaction energy 177 ± 2 kJ/mol   barrier 313 ± 2 kJ/mol

CC(=[O:1])[CH2:2]C(=O)c1ccccc1>>C/C([OH:1])=[CH:2]/C(=O)c1ccccc1
broken C2-H3; formed O1-H3
reaction energy -16 ± 2 kJ/mol   barrier 251 ± 2 kJ/mol

C[C:2](CC(=O)c1c[cH:3]cc[cH:4]1)=[O:1]>>C[C@@:2]12CC(=O)C3=C[C@@H:3](C=C[C@@H:4]31)[O:1]2
formed O1-C3, C2-C4
reaction energy 229 ± 2 kJ/mol   barrier 283 ± 2 kJ/mol

O=C(c1ccccc1)[CH2:2][C:1](=O)[CH3:3]>>O=C(c1ccccc1)[CH:2]=[C:1]=O.[CH4:3]
broken C1-C3, C2-H4; formed C3-H4
reaction energy 86 ± 2 kJ/mol   barrier 371 ± 2 kJ/mol

O=C(CC(=[O:1])[CH2:2][C:3](=O)[OH:4])c1cccs1>>O=C(CC([OH:1])=[CH2:2])c1cccs1.O=[C:3]=[O:4]
broken C2-C3, O4-H5; formed O1-H5
reaction energy 12 ± 4 kJ/mol   barrier 125 ± 4 kJ/mol

C=C1CC[SiH2]C(C)([BH2:1])[N:2]1C>>C=C1CC[SiH2]C2(C)[BH2-:1][N+:2]12C
formed B1-N2
reaction energy -21 ± 3 kJ/mol   barrier 44 ± 3 kJ/mol

C[N:5]1C(=[CH2:4])CC[SiH2][C:2]1([BH2:1])[CH3:3]>>C[N+:5]1=C([CH3:4])CC[SiH2][C:2](=[CH2:3])[BH2-:1]1
broken C2-N5, C3-H6; formed B1-N5, C4-H6
reaction energy -81 ± 3 kJ/mol   barrier 204 ± 3 kJ/mol

BC1(C)[SiH2]C[CH2:1]C(=C)[N:2]1C>>BC1(C)[SiH2]C[CH:1]=C([CH2-])[NH+:2]1C
broken C1-H3; formed N2-H3
reaction energy 228 ± 3 kJ/mol   barrier 299 ± 3 kJ/mol